Lowest calculated barriers found (gas phase, electronic energies; reactants and products apart; machine-learned potential, ±0.8 kcal/mol)

**C=CP(F)C=O.CCNC(F)Cl**

| product | reaction energy (kcal/mol) | barrier (kcal/mol) | kind |
|---|---|---|---|
| C=CP(F)[C@@H](O)N(CC)[C@@H](F)Cl | -12.3 | 31.8 | addition |
| C[C@@H](CCP(F)C=O)N[C@@H](F)Cl | -25.9 | 75.3 | addition |
| O=CP(F)CCCCNC(F)Cl | -23.6 | 80.3 | addition |

* * *

**CCO[C@@H](CP)O[C@H](C)N**

| product | reaction energy (kcal/mol) | barrier (kcal/mol) | kind |
|---|---|---|---|
| CC=N.CCOC(O)CP | +14.1 | 49.5 |  |
| C=CN.CCOC(O)CP | +17.1 | 52.1 |  |
| C=COC(CP)OCC.N | +22.4 | 76.9 | loss of ammonia |